Substituent effects on [R]C(=N)Cc1cccs1, computed (electronic energies, gas phase; products apart; closed-shell steps only; lowest routes found; machine-learned potential, ±0.7 kcal/mol)

R = fluoromethyl: N=C(CF)Cc1cccs1 → Cc1cccs1.N#CCF

R,barrier / kcal/mol,reaction energy / kcal/mol
methyl,95.6,4.8
H,98.0,7.8
propynyl,99.7,7.0
formyl,100.5,17.3
fluoromethyl,101.4,11.9